Lowest calculated barriers found (gas phase, electronic energies; ±0.8 kcal/mol)

product, reaction energy, barrier (kcal/mol)

# Oc1cc(-c2cccs2)ccn1
O=c1cc(-c2cccs2)cc[nH]1	+0.6	37.8  (hydrogen shift)